Calculated reactions and barriers (gas phase, no zero-point energy; products apart; closed-shell steps only; machine-learned potential)

reactant: CO[C:2](CCS[BH2:1])=[CH2:3]
product: CO[C:2]1([CH3:3])CCS[BH:1]1
bonds: broken B1–H4; formed B1–C2, C3–H4
barrier: 56.0 ± 0.6 kcal/mol
reaction energy: -19.7 ± 0.6 kcal/mol

reactant: C=C(C[CH2:3][S:2][BH2:1])OC
product: C=C(C[CH3:3])OC.[BH:1]=[S:2]
bonds: broken B1–H4, S2–C3; formed C3–H4
barrier: 69.4 ± 2.1 kcal/mol
reaction energy: 3.1 ± 0.6 kcal/mol

reactant: BSCCC(=[CH2:1])[O:2][CH3:3]
product: BSCCC([CH2:1][CH3:3])=[O:2]
bonds: broken O2–C3; formed C1–C3
barrier: 76.5 ± 0.6 kcal/mol
reaction energy: -21.0 ± 0.6 kcal/mol

reactant: BSCC[C:1](=[CH2:2])[O:3]C
product: BSCC[C:1]#[CH:2].C[OH:3]
bonds: broken C1–O3, C2–H4; formed O3–H4
barrier: 82.5 ± 0.6 kcal/mol
reaction energy: 35.6 ± 0.6 kcal/mol


reactant: C1=[N:3][C:2](=[NH:1])[C:5](=[O:6])C[CH:4]=1
product: C(#[N:3])[C@H:4]1C[C@:5]1([C:2]#[N:1])[OH:6]
bonds: broken N1–H7, C2–N3; formed C4–C5, O6–H7
barrier: 48.5 ± 0.6 kcal/mol
reaction energy: -31.0 ± 0.6 kcal/mol

reactant: C1=CC[C:3](=[O:4])[C:2](=[NH:1])N=1
product: C(=CC[C:3][OH:4])=N[C:2]#[N:1]
bonds: broken N1–H5, C2–C3; formed O4–H5
barrier: 64.7 ± 0.6 kcal/mol
reaction energy: 37.8 ± 0.6 kcal/mol

reactant: N=C1N=C=C[CH2:1]C1=[O:2]
product: N=C1N=C=C[CH:1]=C1[OH:2]
bonds: broken C1–H3; formed O2–H3
barrier: 70.5 ± 0.6 kcal/mol
reaction energy: -0.1 ± 0.6 kcal/mol


reactant: CC#CC(=[O:1])[CH2:2]C(C)C
product: CC#C/C([OH:1])=[CH:2]/C(C)C
bonds: broken C2–H3; formed O1–H3
barrier: 73.5 ± 0.4 kcal/mol
reaction energy: 8.5 ± 0.4 kcal/mol


reactant: CCC(=S)/C(=C/[NH2:1])[C:2](=O)[OH:3]
product: CCC(=S)C(C=[NH:1])=[C:2]=O.[OH2:3]
bonds: broken N1–H4, C2–O3; formed O3–H4
barrier: 37.1 ± 0.7 kcal/mol
reaction energy: 38.0 ± 0.7 kcal/mol

reactant: CCC(=S)/[C:1](=C/[NH2:2])C(=[O:3])[OH:4]
product: CCC(=S)[CH:1](C=[NH:2])C([OH:3])=[O:4]
bonds: broken N2–H5, O4–H6; formed C1–H6, O3–H5
barrier: 57.4 ± 0.7 kcal/mol
reaction energy: 13.0 ± 0.7 kcal/mol

reactant: C[CH2:1]C(/C(C(=O)O)=[CH:3]/N)=[S:2]
product: C[CH:1]1/C(=C(/C(=O)O)[CH2:3]N)[S:2]1
bonds: broken C1–H4; formed C1–S2, C3–H4
barrier: 62.9 ± 0.7 kcal/mol
reaction energy: 19.5 ± 0.7 kcal/mol

reactant: CCC(/C(=C/[NH2:2])C(=O)O)=[S:1]
product: CC/C(=C(\C=[NH:2])C(=O)O)[SH:1]
bonds: broken N2–H3; formed S1–H3
barrier: 70.7 ± 0.7 kcal/mol
reaction energy: 14.4 ± 0.7 kcal/mol

reactant: N/C=C(\C(=O)O)[C:3](=S)[CH2:2][CH3:1]
product: N/C=C(\C(=O)O)[CH:3]=S.[CH2:1]=[CH2:2]
bonds: broken C1–H4, C2–C3; formed C3–H4
barrier: 75.1 ± 0.7 kcal/mol
reaction energy: 24.9 ± 0.7 kcal/mol


reactant: CC1=[C:1]([OH:2])[S:3]CCC1
product: CC(CCC[SH:3])=[C:1]=[O:2]
bonds: broken C1–S3, O2–H4; formed S3–H4
barrier: 54.3 ± 0.6 kcal/mol
reaction energy: 15.9 ± 0.6 kcal/mol

reactant: C1CSC([OH:2])=C([CH3:1])C1
product: C1CSC(=[O:2])C(=[CH2:1])C1.[H:3][H:4]
bonds: broken C1–H3, O2–H4; formed H3–H4
barrier: 61.5 ± 0.6 kcal/mol
reaction energy: 21.7 ± 0.6 kcal/mol

reactant: C[C:1]1=C(O)[S:2][CH2:3][CH2:4]C1
product: C[CH:1](C[CH:4]=[CH2:3])C(O)=[S:2]
bonds: broken S2–C3, C4–H5; formed C1–H5
barrier: 67.1 ± 0.6 kcal/mol
reaction energy: 6.2 ± 0.6 kcal/mol

reactant: C[C:1]1=[C:2]([OH:3])SCC[CH2:4]1
product: C/[C:1](=[C:2]1/SCC[CH2:4]1)[OH:3]
bonds: broken C1–C4, C2–O3; formed C1–O3, C2–C4
barrier: 125.4 ± 0.6 kcal/mol
reaction energy: -1.5 ± 0.6 kcal/mol


reactant: C[C@]1(O)BO[NH:1][C@@H:2]1[Cl:3]
product: CC1(O)BO[N:1]=[CH:2]1.[ClH:3]
bonds: broken N1–H4, C2–Cl3; formed Cl3–H4
barrier: 31.1 ± 0.6 kcal/mol
reaction energy: 10.6 ± 0.6 kcal/mol

reactant: C[C@@:1]1(O)[C@@H](Cl)[NH:4][O:3][BH:2]1
product: C[C@@:1]1(O)[C@@H](Cl)[NH:4]1.[BH:2]=[O:3]
bonds: broken C1–B2, O3–N4; formed C1–N4
barrier: 47.2 ± 2.1 kcal/mol
reaction energy: -8.4 ± 0.6 kcal/mol